Computed barriers and reaction energies (gas phase, no zero-point energy; products apart; closed-shell steps only)

BC[C@@H](CC)[C@@H](C)CC(=[CH2:1])[NH2:2]>>BC[C@@H](CC)[C@@H](C)CC([CH3:1])=[NH:2]
broken N2–H3; formed C1–H3
Ea = 63.8 ± 0.8 kcal/mol; ΔE = -3.8 ± 0.8 kcal/mol

BC[C@@H](CC)[C@@H](C)[CH2:1]C(=C)[NH2:2]>>BC[C@@H](CC)[C@@H](C)/[CH:1]=C(/[CH2-])[NH3+:2]
broken C1–H3; formed N2–H3
Ea = 79.5 ± 0.8 kcal/mol; ΔE = 63.9 ± 0.8 kcal/mol

BC[C@@H](CC)[C@@H](C)CC(=[CH2:1])[NH2:2]>>BC[C@@H](CC)[C@@H](C)CC(=[CH-:1])[NH3+:2]
broken C1–H3; formed N2–H3
Ea = 79.5 ± 0.8 kcal/mol; ΔE = 71.0 ± 0.8 kcal/mol

---

C=C1[C:1](F)=N[CH2:2][O:3][CH:4]1[F:5]>>C=C([C:1](F)(N=[CH2:2])[F:5])[CH:4]=[O:3]
broken C2–O3, C4–F5; formed C1–F5
Ea = 61.9 ± 0.7 kcal/mol; ΔE = 10.9 ± 0.6 kcal/mol

FC1=N[CH2:2]OC(F)C1=[CH2:1]>>FC1=C([CH3:1])C(F)O[CH:2]=N1
broken C2–H3; formed C1–H3
Ea = 62.2 ± 0.6 kcal/mol; ΔE = -6.3 ± 0.6 kcal/mol

C=C1C(F)=N[CH2:1][O:2][CH:3]1F>>C=C(/C(F)=N\[CH3:1])[C:3](F)=[O:2]
broken C1–O2, C3–H4; formed C1–H4
Ea = 74.7 ± 0.6 kcal/mol; ΔE = -1.7 ± 0.6 kcal/mol

C=[C:1]1C(F)=N[CH2:2][O:3][CH:4]1F>>C=[C:1]=C(F)N=[CH2:2].F[CH:4]=[O:3]
broken C1–C4, C2–O3
Ea = 77.1 ± 0.6 kcal/mol; ΔE = 46.3 ± 0.6 kcal/mol

C=C1[C:1](F)=N[CH2:2][O:3][CH:4]1F>>C=C([CH:1](F)N=[CH2:2])[C:4](F)=[O:3]
broken C2–O3, C4–H5; formed C1–H5
Ea = 93.9 ± 0.7 kcal/mol; ΔE = 1.9 ± 0.6 kcal/mol

---

C[C@@:1]12CCC[NH:2][C@@H:3]1C[NH:4][O:5]2>>C[C:1](CCC/[N:2]=[CH:3]/C[NH2:4])=[O:5]
broken C1–C3, N2–H6, N4–O5; formed N4–H6
Ea = 42.0 ± 2.1 kcal/mol; ΔE = -22.0 ± 0.7 kcal/mol

C1CN[C@@H]2CN[O:3][C@:2]2([CH3:1])C1>>C1CNC(CN[OH:3])[C:2](=[CH2:1])C1
broken C1–H4, C2–O3; formed O3–H4
Ea = 65.2 ± 0.7 kcal/mol; ΔE = 14.1 ± 0.7 kcal/mol

C[C@@]12CCC[NH:1][C@@H]1[CH2:2][NH:3][O:4]2>>C[C@@]1([OH:4])CCC[NH:1][C@@H]1[CH:2]=[NH:3]
broken N1–H5, C2–H6, N3–O4; formed N1–H6, O4–H5
Ea = 76.4 ± 0.7 kcal/mol; ΔE = -31.7 ± 0.7 kcal/mol

C[C@@]12CCCN[C@@H:1]1C[NH:2]O2>>CC12CCCN[C-:1]1C[NH2+:2]O2
broken C1–H3; formed N2–H3
Ea = 80.4 ± 0.7 kcal/mol; ΔE = 75.0 ± 0.7 kcal/mol

C[C@:1]12CCC[NH:2][C@H:3]1CNO2>>C[CH:1]1CCC/[N:2]=[CH:3]\CNO1
broken C1–C3, N2–H4; formed C1–H4
Ea = 109.3 ± 0.7 kcal/mol; ΔE = 17.9 ± 0.7 kcal/mol

C[C@:1]12CCC[NH:2][C@H:3]1CNO2>>C[CH:1]1CCC/[N:2]=[CH:3]/CNO1
broken C1–C3, N2–H4; formed C1–H4
Ea = 116.1 ± 0.7 kcal/mol; ΔE = 25.3 ± 0.7 kcal/mol

---

N#C/[CH:1]=C/C=C\C=[O:2]>>N#C[CH:1]1C=CC=C[O:2]1
formed C1–O2
Ea = 24.6 ± 0.6 kcal/mol; ΔE = 2.4 ± 0.6 kcal/mol

N#C/[CH:1]=C/C=C\[CH:2]=O>>N#C[CH2:1]/C=C\C=[C:2]=O
broken C2–H3; formed C1–H3
Ea = 36.1 ± 0.6 kcal/mol; ΔE = 1.9 ± 0.6 kcal/mol

N#C/[CH:1]=C/C=[CH:2]\C=O>>N#C[C@H:1]1C=C[C@H:2]1C=O
formed C1–C2
Ea = 40.1 ± 0.6 kcal/mol; ΔE = 14.7 ± 0.6 kcal/mol

N#C/[CH:1]=[CH:2]/[CH:3]=C\C=[O:4]>>N#C[C@@H:1]1[C@@H:2]2[C@H:3]1C=C[O:4]2
formed C1–C3, C2–O4
Ea = 47.0 ± 0.6 kcal/mol; ΔE = 10.0 ± 0.6 kcal/mol

N#C/[CH:1]=C/C=[CH:2]\[CH:3]=O>>N#C[CH:1]1C=C[CH2:2][C:3]1=O
broken C3–H4; formed C1–C3, C2–H4
Ea = 55.8 ± 0.6 kcal/mol; ΔE = -14.8 ± 0.6 kcal/mol